Lowest calculated barriers found (electronic energies, gas phase; reactants and products apart; ±0.8 kcal/mol)

From C=N[BH-](/[NH+]=C(/Cl)CF)C(C)=O

| product | barrier (kcal/mol) | reaction energy (kcal/mol) |
|---|---|---|
| C=NB(NC(Cl)CF)C(C)=O | 34 | -29 |
| C=NB([NH2+][C-](Cl)CF)C(C)=O | 64 | +39 |
| C=N[BH-]([N+]#CCF)C(C)=O.Cl | 66 | +24 |

From C=C(CC)OC1=CC1

| product | barrier (kcal/mol) | reaction energy (kcal/mol) |
|---|---|---|
| C=C[C]OC(=C)CC | 41 | +10 |
| C#CCC.O=C1CC1 | 55 | +7 |
| C=C=CC.O=C1CC1 | 58 | +7 |
| C=C(CC)CC=C=O | 74 | -49 |

From C#CC(=S)CO.NCC(O)[SiH3]

| product | barrier (kcal/mol) | reaction energy (kcal/mol) |
|---|---|---|
| C=C=C(CO)S[SiH2]C(O)CN | 24 | -47 |
| NCC(O)[SiH2]CC1=C(CO)S1 | 28 | -23 |
| NCC(O)[SiH2]C=C=C(S)CO | 34 | -33 |